Calculated reactions, lowest barriers found (gas phase, electronic energies; products apart; ±2 kJ/mol)

reaction, barrier, reaction energy (kJ/mol)
CC(C)(Cl)OC(=O)Cl -> C=C(C)Cl.O=C(O)Cl | 183 | 69
CC(C)(Cl)OC(=O)Cl -> CC(C)=O.O=C(Cl)Cl | 202 | 70
CC(C)(Cl)OC(=O)Cl -> C=C(C)OC(=O)Cl.Cl | 216 | 83
CC(C)(Cl)OC(=O)Cl -> CC1(Cl)CC(=O)O1.Cl | 308 | 55
CC(C)(Cl)OC(=O)Cl -> CC(CCl)OC(=O)Cl | 328 | 3